Ring closure (ring of 5), calculated barrier and reaction energy (electronic energies, gas phase; closed-shell steps only; ±2 kJ/mol)

(barrier, reaction energy; kJ/mol)
- C=NC1=C([C]F)C1 → FC1=C2CC2=NC1: 45, -168
- C=C(C)N(C#CC)NC → CN[N+]1=C(C)CC(C)=[C-]1: 176, 26
- C#CCC(=C)NN → C=C1C[C-]=C[NH+]1N: 194, 185
- CCC(N)CC(C)=C=N → CCC1CC(C)=C([NH-])[NH2+]1: 87, 55